Isomers by computed energy, eV (gas phase, no zero-point energy; best shapes found; machine-learned potential)

isomer,energy
C=C(F)C1(Br)CS1,0.00
F[C@@]12C[C@]1(Br)CS2,0.52 ± 0.02
F[C@]1(Br)C[C@@]12CS2,0.70 ± 0.02
FC1(Br)C=C1CS,1.11 ± 0.02

isomer,energy
CCC(=O)C(C)NC,0.00
CC/C(O)=C(/C)NC,0.51 ± 0.02
[CH2-]/C([NH2+]C)=C(\O)CC,3.12 ± 0.03

isomer,energy
CCCO[SiH](O)c1cccs1,0.00
OCCCO[SiH2]c1cccs1,2.13 ± 0.03
OCCCO[SiH2]C=C=CC=S,4.14 ± 0.03
OC[C@H]1CO[SiH2][C@H]2C=C[C@H]1S2,4.87 ± 0.03

isomer,energy
CO[SiH2]S(C)(=O)=O,0.00
CO[SiH]=S(C)(=O)O,1.46 ± 0.02
C=S(=O)(O)[SiH2]OC,1.88 ± 0.02

isomer,energy
PC=C=S,0.00
P=C=CS,0.42 ± 0.01
PC1=CS1,1.25 ± 0.01

isomer,energy
CC[Si](C)(C)O[SiH2]N(C)C,0.00
CN[SiH](C)OC[Si](C)(C)C,1.10 ± 0.03
CN(C)[SiH2]OC[Si](C)(C)C,1.88 ± 0.03

isomer,energy
N[C@H](Cl)[C@H](O)C(=O)O,0.00
N=CC(O)C(O)(O)Cl,0.87 ± 0.02
NC(Cl)C(O)=C(O)O,1.04 ± 0.02

isomer,energy
CN(C=O)Oc1ccccc1,0.00
CC(N=O)Oc1ccccc1,0.84 ± 0.03
C/[N+]([O-])=C/Oc1ccccc1,0.93 ± 0.03
[CH2-]/[N+](O)=C/Oc1ccccc1,2.50 ± 0.03

isomer,energy
C/[N+]([O-])=C\C#N,0.00
CN(O)[C]C#N,1.04 ± 0.02
C=[N+](O)[CH-]C#N,1.17 ± 0.02

isomer,energy
CC/C(O)=C(\C)B(S)C(N)=O,0.00
CC/C(O)=C(\C)B(S)C(=N)O,0.59 ± 0.03
C/C=C([OH2+])/C(C)=[B-](/S)C(=N)O,3.43 ± 0.03